Calculated reactions, lowest barriers found (gas phase, no zero-point energy; reactants and products apart; ±0.03 eV)

BO.ClCc1ccccn1

| product | reaction energy (eV) | barrier (eV) | kind |
|---|---|---|---|
| OBc1ccnc(CCl)c1.[H][H] | -0.03 | 1.76 |  |
| OBN1C=CCC=C1CCl | -1.21 | 1.81 | addition |
| OBC1C=CCC(CCl)=N1 | -0.17 | 1.83 | addition |
| OBC1(CCl)C=CCC=N1 | -0.10 | 1.88 | addition |
| OBC1C=CNC(CCl)=C1 | -0.17 | 2.59 | addition |